[1,5] shift of a group, calculated (gas phase, electronic energies; closed-shell steps only)

(reaction energy; eV)
- C=C1C=CN(N)C1=S → N/N=C/C=C1/CC1=S: 2.15 ± 0.02
- C/C=C(C)/C(C)=N\CCl → C=N/C(C)=C(/C)C(C)Cl: -0.07 ± 0.03
- CC1=C(F)N([O-])C(=O)[N+]1=O → C/C(N=O)=C(\F)N1OC1=O: 0.54 ± 0.10
- C/C(C(F)=S)=C1\CS1 → C=C1SSC(F)=C1C: -0.65 ± 0.02
- C=CC#CC(=N)O → N=C=C=C=CCO: 1.22 ± 0.02
- CON(C)/C=C(/C)C(C)=O → CO/N=C/C(C)=C(/C)OC: 0.17 ± 0.03